Calculated reactions, lowest barriers found (gas phase, no zero-point energy; products apart; from a machine-learned potential)

Reactant: C=C[C@@H]1C[C@@]1(C)NC
Product: C=CCC/C(C)=N/C
Reaction energy: -53 ± 2 kJ/mol
Barrier: 194 ± 9 kJ/mol

Reactant: C=C[C@@H]1C[C@@]1(C)NC
Product: C=C(C/C=C/C)NC
Reaction energy: -51 ± 2 kJ/mol
Barrier: 204 ± 2 kJ/mol

Reactant: C=C[C@@H]1C[C@@]1(C)NC
Product: C/C=C/C/C(C)=N\C
Reaction energy: -60 ± 2 kJ/mol
Barrier: 220 ± 2 kJ/mol

Reactant: C=C[C@@H]1C[C@@]1(C)NC
Product: C=CC1CC1=C.CN
Reaction energy: 133 ± 2 kJ/mol
Barrier: 313 ± 2 kJ/mol